Calculated reaction path (gas phase, no zero-point energy; from a machine-learned potential, ±0.4 kcal/mol)

CCCOC1=NC1 → C=CC.O=C1CN1 (loss of propene)

Reactant (Å):
C -1.18 -1.59 0.93
C -1.38 -0.46 -0.07
C -0.82 0.86 0.41
O 0.61 0.78 0.66
C 1.32 0.84 -0.44
N 1.21 0.94 -1.68
C 2.63 0.85 -1.00
H -1.64 -2.51 0.57
H -0.12 -1.78 1.09
H -1.62 -1.34 1.89
H -0.94 -0.70 -1.03
H -2.45 -0.30 -0.25
H -0.99 1.66 -0.31
H -1.24 1.15 1.37
H 3.22 1.76 -1.01
H 3.17 -0.07 -1.16

Transition state (Å), 48.5 kcal/mol above it:
C -1.65 -1.41 0.06
C -1.07 -0.01 0.00
C -0.68 0.61 1.20
O 1.36 0.63 1.32
C 1.73 0.41 0.15
N 1.44 -0.43 -0.80
C 2.13 0.93 -1.15
H -1.61 -1.89 -0.92
H -1.07 -2.03 0.75
H -2.68 -1.41 0.40
H 0.06 -0.22 -0.56
H -1.52 0.66 -0.73
H -0.67 1.68 1.29
H -0.66 0.05 2.12
H 1.52 1.66 -1.67
H 3.16 0.84 -1.48

Product (Å), at 4.5 kcal/mol:
C -1.72 -1.20 0.32
C -1.87 0.25 -0.03
C -1.17 1.22 0.57
O 1.87 -0.51 1.50
C 1.97 -0.26 0.33
N 1.42 -0.53 -0.89
C 2.53 0.52 -0.76
H -1.50 -1.81 -0.56
H -0.92 -1.35 1.05
H -2.65 -1.59 0.74
H 0.48 -0.20 -1.08
H -2.59 0.51 -0.79
H -1.32 2.26 0.31
H -0.45 0.99 1.34
H 2.26 1.57 -0.81
H 3.44 0.23 -1.27

Bond lengths, start to saddle to product (Å; atoms in order): C2–H11 1.09, 1.28, 2.61; C3–O4 1.45, 2.04, 3.62; N6–H11 2.79, 1.42, 1.02


C#CC[CH+][C@@H]1C[C@@H]1C → C[C@@H]1[CH+][C@]23C[C@@H]2[C@@H]3C1

Reactant (Å):
C -0.83 -0.32 0.59
C -0.52 -1.13 -0.46
C 0.68 -2.11 -0.42
C 1.15 -0.85 -0.93
C 2.03 0.09 -0.19
C -2.03 0.56 0.66
C -1.51 1.93 0.61
C -1.02 3.02 0.55
H -0.13 -0.24 1.41
H -1.18 -1.20 -1.31
H 0.99 -2.39 0.57
H 0.52 -2.92 -1.12
H 1.04 -0.67 -1.99
H 3.03 -0.05 -0.60
H 1.75 1.12 -0.35
H 2.08 -0.13 0.88
H -2.55 0.39 1.60
H -2.71 0.36 -0.16
H -0.63 4.01 0.52

Transition state (Å), 34.4 kcal/mol above it:
C -1.39 -1.08 0.82
C -0.77 -1.38 -0.33
C 0.72 -1.30 -0.33
C 1.12 0.06 -0.74
C 2.35 0.69 -0.26
C -2.47 -0.03 0.75
C -1.56 1.10 0.43
C -0.60 1.79 0.14
H -0.86 -1.17 1.76
H -1.27 -1.21 -1.28
H 1.18 -1.60 0.60
H 1.18 -1.88 -1.16
H 0.65 0.46 -1.63
H 3.16 0.12 -0.75
H 2.45 1.72 -0.56
H 2.48 0.55 0.81
H -3.00 0.14 1.69
H -3.18 -0.19 -0.05
H -0.01 2.66 -0.04

Product (Å), at -22.9 kcal/mol:
C -1.26 -0.79 0.90
C -0.82 -1.18 -0.45
C 0.66 -1.10 -0.74
C 1.02 0.42 -0.63
C 2.21 0.74 0.27
C -2.49 0.02 0.60
C -1.33 0.27 -0.30
C -0.23 1.09 -0.21
H -0.62 -0.64 1.76
H -1.48 -1.83 -1.01
H 1.24 -1.68 -0.02
H 0.88 -1.49 -1.73
H 1.24 0.79 -1.64
H 3.10 0.24 -0.09
H 2.41 1.81 0.29
H 2.02 0.40 1.29
H -2.78 0.78 1.31
H -3.30 -0.53 0.14
H -0.26 2.13 0.11

Bond lengths, start to saddle to product (Å; atoms in order): C2–C4 1.76, 2.42, 2.45; C1–C7 2.35, 2.21, 1.60; C2–C7 3.39, 2.71, 1.54; C4–C8 4.68, 2.59, 1.49